Isomers, calculated energies in kcal/mol (gas phase, no zero-point energy; best shapes found; from a machine-learned potential, ±0.8 kcal/mol)

| isomer | energy |
|---|---|
| CC1=CC(=O)OC1(N)/P=N/N | 0.0 |
| CC1CC(=O)OC(=N)P1N=N | 4.2 |
| C=C1CC(=O)OC1(N)/P=N/N | 7.5 |
| C[C@@]12CC(=O)O[C@]1(N)P2N=N | 8.6 |
| CC1(CC(=O)O)C(=N)P1N=N | 28.0 |

| isomer | energy |
|---|---|
| CC(C)=C(Cl)C(=O)C(O)O | 0.0 |
| CC(C)=C(Cl)C(O)(O)C=O | 5.3 |
| CC(C)=C(Cl)[C@@]1(O)O[C@@H]1O | 17.6 |